[R]CC(=O)F with aniline (addition): computed barriers against R (electronic energies, gas phase; relative to separate molecules; closed-shell steps only; lowest routes found; ±0.9 kcal/mol)

R = difluoromethyl: Nc1ccccc1.O=C(F)CC(F)F → N=C1C=CC=C[C@H]1O[C@@H](F)CC(F)F

| R | barrier (kcal/mol) | reaction energy (kcal/mol) |
|---|---|---|
| H | 69.7 | 34.6 |
| ethynyl | 66.8 | 31.2 |
| mercapto | 67.1 | 33.0 |
| difluoromethyl | 68.1 | 33.5 |
| methyl | 69.5 | 34.8 |